Calculated barriers (gas phase, no zero-point energy; relative to separate molecules; closed-shell steps only; from a machine-learned potential)

C=CB([O-])C=[NH2+].NC1([SiH3])C=N1

| product | barrier (kJ/mol) | kind |
|---|---|---|
| N[C@H](C[C@H]1N=C1[SiH3])B([O-])C=[NH2+] | 168 ± 3 |  |
| N[C@H]1OB1CCN[C@]1([SiH3])C=N1 | 182 ± 3 |  |

---

C[C@H]1CC[C@@H]1OCF

| product | barrier (kJ/mol) | kind |
|---|---|---|
| C/C=C\OCF.C=C | 291 ± 9 | retro-[2+2] cycloaddition |
| C/C=C(/CC)OCF | 357 ± 9 |  |

---

C[C@H]1[C@@H](O)[C@H](C)[C@@]1(F)S

| product | barrier (kJ/mol) | kind |
|---|---|---|
| C[C@@H]1C(=S)[C@@H](C)C1O.F | 188 ± 3 | loss of hydrogen fluoride |
| CC[C@@H](O)[C@H](C)C(F)=S | 278 ± 3 |  |
| CC[C@H](O)[C@H](C)C(F)=S | 280 ± 3 |  |
| CC1=C[C@H](C)[C@]1(F)S.O | 312 ± 3 | loss of water |
| CC[C@@](F)(S)[C@@H](C)C=O | 331 ± 3 |  |
| CC[C@](F)(S)[C@@H](C)C=O | 331 ± 3 |  |